Isomers, calculated energies in kcal/mol (gas phase, electronic energies; best shapes found)

| isomer | energy |
|---|---|
| C=CC(=C)C(=C)OC | 0.0 |
| C=CC=C=C(C)OC | 17.2 ± 0.3 |
| C=C(OC)C1=CC1C | 29.7 ± 0.3 |
| CO/C(C)=C1C=C\1C | 37.2 ± 0.3 |
| CCC(OC)=C1C=C1 | 43.7 ± 0.3 |
| COC1=C2[C@H](C)[C@H]2C1 | 57.0 ± 0.3 |

---

| isomer | energy |
|---|---|
| N#CCCCO | 0.0 |
| C1=NCCCO1 | 4.8 ± 0.4 |
| [C-]#[N+]CCCO | 23.6 ± 0.4 |
| OCCC1C=N1 | 46.0 ± 0.4 |

---

| isomer | energy |
|---|---|
| C=C1N=CC(F)=C1O | 0.0 |
| O=C1C(F)=CN2CC12 | 11.5 ± 0.6 |
| OC1=C2CN2C=C1F | 43.4 ± 0.6 |
| [CH]n1cc(O)c(F)c1 | 45.9 ± 0.6 |
| OC1=C(F)CN2C=C12 | 81.1 ± 0.6 |

---

| isomer | energy |
|---|---|
| CC(Cl)c1ccncc1 | 0.0 |
| ClCCc1ccncc1 | 0.7 ± 0.6 |
| CC(Cl)=C1C=CNC=C1 | 17.4 ± 0.6 |
| ClC1CC12C=CNC=C2 | 38.4 ± 0.8 |
| C[C@H](Cl)[C@@]12[C@H]3[C@@H]1N=C[C@H]32 | 62.6 ± 0.6 |
| CC(Cl)C1=C=CN=CC1 | 73.5 ± 0.6 |

---

| isomer | energy |
|---|---|
| C/C=C/C#CCCN | 0.0 |
| CCC=C=C=CCN | 12.0 ± 0.6 |
| CCC=C=CC1CN1 | 15.5 ± 0.6 |
| CCCC1=C=CCN1 | 18.5 ± 0.6 |

---

| isomer | energy |
|---|---|
| CC[C@H](NN)[C@H](C)C=O | 0.0 |
| CC/C(NN)=C(\C)CO | 6.0 ± 0.6 |
| C=C(CO)C(CC)NN | 10.1 ± 0.6 |
| CC[C@H](NN)[C@@]1(C)CO1 | 15.8 ± 0.6 |
| CC[C@H](NN)[C@@]1(C)[CH-][OH+]1 | 84.7 ± 0.6 |

---

| isomer | energy |
|---|---|
| N#CCC#N | 0.0 |
| [C-]#[N+]CC#N | 24.2 ± 0.3 |
| N#CC1C=N1 | 39.1 ± 0.3 |
| N#CC1=NC1 | 42.2 ± 0.3 |
| [C-]#[N+]C1C=N1 | 60.1 ± 0.3 |

---

| isomer | energy |
|---|---|
| N=C1C=CCC1Cl | 0.0 |
| C=CCC(Cl)C#N | 8.9 ± 0.5 |
| C/C=C\C(Cl)C#N | 9.3 ± 0.5 |
| C[C@H]1C[C@]1(Cl)C#N | 13.2 ± 0.5 |
| C=CCN=C=CCl | 41.9 ± 0.5 |
| C=CCC1(Cl)C=N1 | 45.8 ± 0.5 |

---

| isomer | energy |
|---|---|
| C=C(O)CC[SiH3] | 0.0 |
| C=CC(O)C[SiH3] | 5.2 ± 0.4 |
| OC1(C[SiH3])CC1 | 11.2 ± 0.4 |

---

| isomer | energy |
|---|---|
| N=C/N=C(/F)C(N)=O | 0.0 |
| N=C1ONCN=C1F | 45.6 ± 0.6 |
| N#C/C(F)=N\CNO | 52.7 ± 0.6 |
| N=C1O[N-]C[NH+]=C1F | 94.4 ± 2.1 |